Easiest reactions found, calculated (gas phase, electronic energies; relative to separate molecules; products apart, ions in contact; closed-shell steps only; from a machine-learned potential)

C[C@@H]1O[C@]2(C)ON12

| product | barrier (kJ/mol) | reaction energy (kJ/mol) | kind |
|---|---|---|---|
| C/C=N\OC(C)=O | 107 ± 2 | -153 ± 2 |  |
| CC(=O)NC(C)=O | 137 ± 2 | -370 ± 2 |  |
| CC1=[N+]([O-])C(C)O1 | 153 ± 2 | 3 ± 2 | ring opening |

C#C/C=C(/N)F.NC(=O)NO

| product | barrier (kJ/mol) | reaction energy (kJ/mol) | kind |
|---|---|---|---|
| C#CCC(N)(F)OC(=N)NO | 149 ± 3 | -18 ± 3 | addition |
| C=C=CC(N)(F)N(O)C(N)=O | 172 ± 4 | -91 ± 3 | addition |
| C=C(/C=C(/N)F)OC(=N)NO | 172 ± 3 | -42 ± 3 | addition |

C=NC(C)CN=C=S

| product | barrier (kJ/mol) | reaction energy (kJ/mol) | kind |
|---|---|---|---|
| C=NC(=S)C/N=C/C | 184 ± 2 | 72 ± 2 | [3,3] sigmatropic shift |
| C=NC(=C)C.N#CS | 225 ± 2 | 117 ± 2 |  |
| CC1C=NC(=S)CN1 | 250 ± 2 | 11 ± 2 |  |
| CC1=NCN(C=S)C1 | 267 ± 2 | -47 ± 2 |  |
| C=NC(=C)C.N=C=S | 301 ± 2 | 81 ± 2 |  |

NC(=O)C(=O)C1(F)CS1

| product | barrier (kJ/mol) | reaction energy (kJ/mol) | kind |
|---|---|---|---|
| C=[S+]/C(F)=C(\[O-])C(N)=O | 208 ± 3 | 134 ± 3 | ring opening |
| N=C(O)C(=O)C1(F)CS1 | 210 ± 3 | 53 ± 3 | [1,3] hydrogen shift |
| N=C1O[C@@]1(O)[C@]1(F)CS1 | 219 ± 3 | 177 ± 3 |  |
| NC(=O)C(=O)/C(F)=C\S | 220 ± 9 | 2 ± 3 |  |
| O=C1N[C@@]1(O)[C@@]1(F)CS1 | 239 ± 3 | 161 ± 3 |  |
| NC(=O)C(=O)C(F)C=S | 245 ± 3 | 9 ± 3 |  |
| NC(=O)C1(O)SC=C1F | 269 ± 3 | 36 ± 3 |  |
| NC(=O)C(=O)C(=S)CF | 274 ± 3 | 5 ± 3 |  |

C1[O+]=C2[BH-]3OC132

| product | barrier (kJ/mol) | reaction energy (kJ/mol) | kind |
|---|---|---|---|
| B=C1OCC1=O | 76 ± 2 | -21 ± 2 |  |
| C=C1OBC1=O | 128 ± 2 | -275 ± 2 |  |

C[C@@H](S)CS[C@]1(F)C=C(N)C1

| product | barrier (kJ/mol) | reaction energy (kJ/mol) | kind |
|---|---|---|---|
| C=C(N)/C=C(/F)SCC(C)S | 146 ± 3 | -16 ± 3 | ring opening |
| C[C@@H](S)CSC1=C[C@@](N)(F)C1 | 180 ± 3 | 0 ± 3 | [1,3] shift of a group |
| C[C@@H](S)CS[C@](C)(F)C=C=N | 389 ± 3 | 12 ± 3 |  |

C=C(CCC)[SiH2]CC

| product | barrier (kJ/mol) | reaction energy (kJ/mol) | kind |
|---|---|---|---|
| C=C.C=C(C)[SiH2]CC | 247 ± 2 | 106 ± 2 | loss of ethylene |
| CCC[C@@H]1C[Si@H]1CC | 305 ± 9 | 41 ± 2 |  |
| CCCC1CCC[SiH2]1 | 425 ± 2 | -55 ± 2 |  |

C#C[C@@](C)(O)[C@@]1(Cl)C[SiH2]OS1

| product | barrier (kJ/mol) | reaction energy (kJ/mol) | kind |
|---|---|---|---|
| C#CC(C)(O)C1=C[SiH2]OS1.Cl | 113 ± 3 | 52 ± 3 | loss of hydrogen chloride |
| C#C[C@@](C)(O)[C@H]1SO[SiH2][C@H]1Cl | 237 ± 3 | 17 ± 3 |  |
| C=C1[Si@@H]2C[C@@](Cl)(SO2)[C@]1(C)O | 238 ± 3 | -134 ± 3 |  |
| C=C=C(C)O.ClC1=C[SiH2]OS1 | 239 ± 3 | 75 ± 3 |  |
| CC(=C=CO)C1(Cl)C[SiH2]OS1 | 289 ± 3 | -12 ± 3 | [1,3] shift of a group |
| C#CC(C)(O)C1=C[SiH2]O[SH+]1.[Cl-] | 291 ± 3 | 148 ± 3 | loss of chloride |
| C#CC(=C)C1(Cl)C[SiH2]OS1.O | 304 ± 3 | 56 ± 3 | loss of water |
| C=C1O[C@@]1(C)[C@@]1(Cl)C[SiH2]OS1 | 312 ± 3 | 4 ± 3 |  |